Loss of ethane: 12 computed examples (gas phase, no zero-point energy; products apart; closed-shell steps only; from a machine-learned potential)

(barrier, reaction energy; kcal/mol)
CCSNS>>CC.S=[NH+][S-]  57.0 ± 0.4  +19.8 ± 0.4
CCC[C]O>>C=C=O.CC  58.7 ± 0.2  -30.4 ± 0.2
CCS/C(Cl)=C(/C)N>>CC.CC(=N)C(=S)Cl  62.5 ± 2.1  +20.2 ± 0.6
C=N[C@H](PF)[C@H](S)CC>>C=NC(C=S)PF.CC  79.5 ± 0.6  +23.2 ± 0.6
CCC(O)N(C)S>>CC.CN(S)C=O  83.2 ± 0.5  +1.1 ± 0.5
CCC1=NC(C)(N)COP1>>CC.CC1(N)COP=C=N1  83.9 ± 0.7  +50.5 ± 0.7
CCC1(C)N=C1S>>CC.CC1=NC1=S  84.2 ± 0.5  +18.9 ± 0.5
CCC1(Cl)C[SiH2]P1>>CC.ClC1=P[SiH2]C1  84.8 ± 0.5  +18.1 ± 0.5
CC[C@](C)(O)[C@H](N)N=C=N>>CC.CC(=O)C(N)N=C=N  86.3 ± 0.7  +12.7 ± 0.7
CCN(C)C(C)ONC>>C=NC(C)ONC.CC  87.0 ± 2.1  +13.4 ± 0.6
CCCPOC>>C=POC.CC  88.1 ± 2.0  +17.7 ± 0.4
CC[C@](N)(F)O[C@H](C)N=O>>CC.CC(N=O)OC(=N)F  102.0 ± 0.7  +17.8 ± 0.7